Lowest calculated barriers found (gas phase, electronic energies; products in contact; machine-learned potential)

**N#CCCOP(=O)([O-])O**

| product | reaction energy (kJ/mol) | barrier (kJ/mol) | kind |
|---|---|---|---|
| C=CC#N.O=P([O-])(O)O | +30 ± 3 | 108 ± 3 |  |
| N#CCCO.O=P(=O)[O-] | +69 ± 3 | 153 ± 3 |  |
| O=P1(O)OCCO1.[C-]#N | +163 ± 3 | 222 ± 3 | loss of cyanide |
| C=C.N#COP(=O)([O-])O | +109 ± 3 | 330 ± 3 | loss of ethylene |
| O=C1CCOP([O-])(O)=N1 | +45 ± 3 | 359 ± 3 |  |

* * *

**O=P([O-])(O)OCC1CO1**

| product | reaction energy (kJ/mol) | barrier (kJ/mol) | kind |
|---|---|---|---|
| O=P1(O)OCC(C[O-])O1 | +60 ± 3 | 106 ± 3 |  |
| O=P1(O)OCC([O-])CO1 | +51 ± 3 | 109 ± 3 | [1,6] shift of a group |
| O=P([O-])(O)O/C=C/CO | -72 ± 3 | 205 ± 3 |  |
| CC(=O)COP(=O)([O-])O | -138 ± 3 | 232 ± 9 |  |
| C=COCOP(=O)([O-])O | -48 ± 3 | 334 ± 3 |  |